Lowest calculated barriers found (electronic energies, gas phase; relative to the pair in contact; products in contact; machine-learned potential, ±0.7 kcal/mol)

COCOCN.O=[N+]=O

| product | barrier (kcal/mol) | reaction energy (kcal/mol) |
|---|---|---|
| C=[NH2+].COCO[N+](=O)[O-] | 3 | -18 |
| C=O.C=[NH2+].CO[N+](=O)[O-] | 7 | -16 |


COCOCC(F)F.O=[N+]=O

| product | barrier (kcal/mol) | reaction energy (kcal/mol) |
|---|---|---|
| C=[O+]CC(F)F.CO[N+](=O)[O-] | 9 | 0 |
| C=[O+]COCC(F)F.O=[NH+][O-] | 20 | -13 |


COCOCF.C[C+](C)C

| product | barrier (kcal/mol) | reaction energy (kcal/mol) |
|---|---|---|
| C=[O+]COC.CC(C)CF | 22 | 8 |